Lowest calculated barriers found (electronic energies, gas phase; reactants and products apart; closed-shell steps only)

C=C(F)/C(C#N)=C1\CC1(C)Br

| product | reaction energy (kcal/mol) | barrier (kcal/mol) |
|---|---|---|
| C/C(Br)=C1\CCC(F)=C1C#N | -34 ± 1 | 41 ± 2 |

C=C1C(C)=NC[C@H](C)[C@H]1C

| product | reaction energy (kcal/mol) | barrier (kcal/mol) |
|---|---|---|
| CC1=C(C)[C@H](C)[C@@H](C)C=N1 | 0 ± 1 | 61 ± 1 |
| C=C1NC[C@H](C)[C@@H](C)C1=C | 8 ± 1 | 65 ± 1 |

OCCOCS.S=C/N=C1\CN1

| product | reaction energy (kcal/mol) | barrier (kcal/mol) |
|---|---|---|
| S/C=N\C1(OCCOCS)CN1 | -22 ± 1 | 10 ± 1 |

CC(=O)C(=O)C(C)=O

| product | reaction energy (kcal/mol) | barrier (kcal/mol) |
|---|---|---|
| CC(=O)C(C)=O.[C-]#[O+] | -3 ± 1 | 55 ± 1 |
| C=C1OC(C)(O)C1=O | 17 ± 1 | 56 ± 1 |
| CC(=O)C1(O)CC1=O | 30 ± 1 | 59 ± 1 |
| C=C(O)C(=O)C(C)=O | 2 ± 1 | 70 ± 1 |

CC1=CCOC1(Br)C(=O)F

| product | reaction energy (kcal/mol) | barrier (kcal/mol) |
|---|---|---|
| Br.Cc1ccoc1C(=O)F | -2 ± 1 | 26 ± 1 |
| C=CC(C)(Br)C(=O)C(=O)F | 8 ± 1 | 47 ± 1 |
| Cc1ccoc1Br.O=CF | 13 ± 1 | 55 ± 1 |
| C=C1[C@H]2CO[C@]1(Br)[C@]2(O)F | 41 ± 1 | 80 ± 1 |

CC#COC1(C)OCC1=N

| product | reaction energy (kcal/mol) | barrier (kcal/mol) |
|---|---|---|
| CC(=C=O)NC1=C(C)OC1 | -13 ± 1 | 25 ± 1 |
| C=C1OCC1=N.CC=C=O | -9 ± 1 | 30 ± 1 |
| CC(=C=O)C1(C)OCC1=N | -34 ± 1 | 42 ± 2 |
| CC(=O)C(=N)CC(C)=C=O | -55 ± 1 | 56 ± 1 |
| CC#COCC(=N)C(C)=O | -19 ± 1 | 64 ± 1 |
| CC#COC(C)OCC#N | -16 ± 1 | 83 ± 1 |
| CC#COC(C)(C#N)OC | -14 ± 1 | 86 ± 1 |